[R]CN=C=N with hydrogen bromide (addition): computed barriers for 10 substituents R (gas phase, electronic energies; relative to separate molecules; lowest routes found; machine-learned potential, ±0.6 kcal/mol)

R = isopropyl: Br.CC(C)CN=C=N → CC(C)C/N=C(/N)Br

barrier, kcal/mol
Br.CC(=O)CN=C=N → CC(=O)C/N=C(/N)Br: 3.1
Br.CC(C)CN=C=N → CC(C)C/N=C(/N)Br: 4.5
Br.CN(C)CN=C=N → CN(C)C/N=C(/N)Br: 6.6
Br.N=C=NCc1cccs1 → N/C(Br)=N/Cc1cccs1: 4.6
Br.CSCN=C=N → CSC/N=C(/N)Br: 10.0
Br.CC(=O)OCN=C=N → CC(=O)OC/N=C(/N)Br: 9.4
Br.CC(C)(C)CN=C=N → CC(C)(C)C/N=C(/N)Br: 4.3
Br.N=C=NCC(F)F → N/C(Br)=N/CC(F)F: 7.2
Br.N=C=NC[SiH3] → N/C(Br)=N/C[SiH3]: 2.5
Br.N=C=NCC=O → N/C(Br)=N/CC=O: 4.5